Computed barriers for different R in [R]CC(=O)Cl with ozone (gas phase, electronic energies; relative to separate molecules; lowest routes found)

R = 4-methylphenyl: Cc1ccc(CC(=O)Cl)cc1.O=[O+][O-] → Cc1ccc(CC(=O)OOOCl)cc1

barrier, kcal/mol
O=C(Cl)CCc1ccccc1.O=[O+][O-] → O=C(CCc1ccccc1)OOOCl: 28.5 ± 1.0
Cc1ccc(CC(=O)Cl)cc1.O=[O+][O-] → Cc1ccc(CC(=O)OOOCl)cc1: 28.5 ± 1.0
CC(=O)Cl.O=[O+][O-] → CC(=O)OOOCl: 29.4 ± 1.4
NCCC(=O)Cl.O=[O+][O-] → NCCC(=O)OOOCl: 29.7 ± 0.7
N#CCCC(=O)Cl.O=[O+][O-] → N#CCCC(=O)OOOCl: 31.2 ± 0.7
CC(=O)OCC(=O)Cl.O=[O+][O-] → CC(=O)OCC(=O)OOOCl: 32.5 ± 0.8